Calculated relative energies of isomers, kcal/mol (gas phase, electronic energies; best shapes found; machine-learned potential, ±0.6 kcal/mol)

C=C1[C@H](C)[C@@H]1[Si@H](C)O < C#CC(C)C[SiH2]CO < C=C1[C@H](C)[C@@H]1[SiH2]CO < C[C@@H]1[C@@H]2[Si@@H](CO)[C@@]12C < C=CC(C)/C=[SiH]\CO
0.0, 50.2, 53.0, 54.6, 60.0

---

CNC1=PC(C#N)CC=C1 < CNC1=CC[C@H]2[C@H](C#N)P12 < CNC1=P2=C(C#N)C2CC1
0.0, 3.7, 39.5